Calculated reaction energies (gas phase, electronic energies; reactants and products apart; closed-shell steps only)

# CN(S)C1=NCC=C1

| product | reaction energy (kJ/mol) |
|---|---|
| CN(S)C1=CCC=N1 | +33 ± 2 |
| CN(S)c1ccc[nH]1 | -24 ± 2 |

# CCC(O)(C#CO)C=O

| product | reaction energy (kJ/mol) |
|---|---|
| CCC(O)(C=O)C=C=O | -134 ± 2 |
| CCC(=C=C=O)C=O.O | -28 ± 2 |
| C=C.O=CC(O)=C=CO | +53 ± 2 |
| C=C.OC#C/C(O)=C\O | +140 ± 2 |
| CC.O=CC(=O)C#CO | +65 ± 2 |

# NCC(F)(F)OC([O-])=C=[NH2+]

| product | reaction energy (kJ/mol) |
|---|---|
| NCC(F)(F)OC(N)=C=O | -23 ± 3 |
| N=C=C(O)OC(F)(F)CN | +15 ± 3 |
| N=CC(=O)OC(F)(F)CN | -127 ± 3 |
| NCC(F)(F)C(=[NH2+])C(=O)[O-] | -80 ± 3 |
| NC=C(F)F.[NH2+]=C=C([O-])O | +110 ± 3 |

# C=CCBr.CC(O)(Cl)CS

| product | reaction energy (kJ/mol) |
|---|---|
| C[C@H](CBr)O[C@](C)(Cl)CS | -60 ± 3 |
| C[C@H](CBr)O[C@@](C)(Cl)CS | -62 ± 3 |
| CC(O)(Cl)CSCCCBr | -93 ± 3 |

# C[C@]12CCO[C@@]1(O)OC2

| product | reaction energy (kJ/mol) |
|---|---|
| CC1(CO)CCOC1=O | -91 ± 2 |
| CC1(CCO)COC1=O | -23 ± 2 |
| C=O.CC1=C(O)OCC1 | +104 ± 2 |
| C=C(C)CCOC(=O)O | -73 ± 2 |
| CC1CCOC(=O)OC1 | -65 ± 2 |

# C1CC2(NO2)O1.ClCC1=CCN1

| product | reaction energy (kJ/mol) |
|---|---|
| ClC[C@H]1NC[C@@H]1N1O[C@]12CCO2 | -113 ± 4 |

# CC1=CC[C@H]1[C@H](N)Cl

| product | reaction energy (kJ/mol) |
|---|---|
| CC1=CCC1C=N.Cl | +79 ± 2 |
| CC1=CC/C1=C\N.Cl | +82 ± 2 |
| C=C/C(C)=C\C(N)Cl | -25 ± 2 |
| C/C(Cl)=C/C/C=C/N | -17 ± 2 |

# O=C(F)[C@]12CN[C@H](C=N1)C2

| product | reaction energy (kJ/mol) |
|---|---|
| C=N.O=C(F)C1=NC=CC1 | +93 ± 3 |
| C=NC1CN=C(C(=O)F)C1 | +26 ± 3 |
| N=CC1(C(=O)F)CC=CN1 | +8 ± 3 |
| O=C(F)[C@]12C[NH2+][C@H]([C-]=N1)C2 | +267 ± 3 |
| F[C@]12CN[C@H](C=N1)C2.[C-]#[O+] | +60 ± 3 |
| CC1(C(=O)F)CN=CC=N1 | +4 ± 3 |